Calculated reactions and barriers (gas phase, electronic energies; reactants and products apart; closed-shell steps only; from a machine-learned potential)

COC([CH:3](CF)[CH2:2]C=[CH2:1])=[O:4] → CO/C(=[CH:3]/CF)[O:4][CH2:1]C=[CH2:2] ([3,3] sigmatropic shift): broken C2–C3; formed C1–O4; activation energy 59 ± 1 kcal/mol, ΔE = 37 ± 1 kcal/mol

COC([CH:3](CF)[CH2:2]C=[CH2:1])=[O:4] → CO/C(=[CH:3]\CF)[O:4][CH2:1]C=[CH2:2] ([3,3] sigmatropic shift): broken C2–C3; formed C1–O4; activation energy 59 ± 1 kcal/mol, ΔE = 37 ± 1 kcal/mol

C=CC[CH:1](C(=O)OC)[CH2:2][F:3] → C=CC[C:1](C(=O)OC)=[CH2:2].[FH:3] (loss of hydrogen fluoride): broken C1–H4, C2–F3; formed F3–H4; activation energy 60 ± 1 kcal/mol, ΔE = 10 ± 1 kcal/mol

C=CC[CH:1](CF)C(OC)=[O:2] → C=CC/[C:1](CF)=C(/OC)[OH:2] ([1,3] hydrogen shift): broken C1–H3; formed O2–H3; activation energy 78 ± 1 kcal/mol, ΔE = 24 ± 1 kcal/mol

CO[C:3](C(CF)[CH2:2]C=[CH2:1])=[O:4] → CO[C@H:3]1[C@@H](CF)[CH:2]=C[CH2:1][O:4]1 (rearrangement): broken C2–H5; formed C1–O4, C3–H5; activation energy 99 ± 2 kcal/mol, ΔE = 17 ± 1 kcal/mol


C1CN1C[N:2]=[CH2:1].C[C:3]1=C(CN)[NH:4]1 → C[C:3]1([N:2](CN2CC2)[CH3:1])C(CN)=[N:4]1 (addition): broken N4–H5; formed C1–H5, N2–C3; activation energy 17 ± 1 kcal/mol, ΔE = -49 ± 1 kcal/mol

C1CN1C[N:2]=[CH2:1].CC1=C(C[NH2:3])N1 → CC1=C(C[NH:3][CH2:1][NH:2]CN2CC2)N1 (addition): broken N3–H4; formed C1–N3, N2–H4; activation energy 37 ± 1 kcal/mol, ΔE = -17 ± 1 kcal/mol


CC(C)C(C)/C=C(/[NH2:1])[PH2:2] → CC(C)C(C)/C=C(/[NH3+:1])[PH-:2] ([1,3] hydrogen shift): broken P2–H3; formed N1–H3; activation energy 49 ± 1 kcal/mol, ΔE = 38 ± 1 kcal/mol


C=C[CH:1]1C(CO)=C(CC)[CH2:2]1 → C=C/[CH:1]=C(\CO)C(CC)=[CH2:2] (ring opening): broken C1–C2; activation energy 32 ± 1 kcal/mol, ΔE = -9 ± 1 kcal/mol

C=C[CH:1]1C(CO)=C(CC)[CH2:2]1 → C=C/[CH:1]=C(/CO)C(CC)=[CH2:2] (ring opening): broken C1–C2; activation energy 39 ± 1 kcal/mol, ΔE = -8 ± 1 kcal/mol

CCC1=[C:3]([CH2:4]O)[CH:2](C=[CH2:1])C1 → CCC(C/[CH:2]=C/[CH3:1])=[C:3]=[CH:4]O (rearrangement): broken C2–C3, C4–H5; formed C1–H5; activation energy 54 ± 1 kcal/mol, ΔE = 5 ± 1 kcal/mol


CO[C:1]#C[C:2]1([F:3])CC1 → CO[C:1](=C=[C:2]1CC1)[F:3] ([1,3] shift of a group): broken C2–F3; formed C1–F3; activation energy 60 ± 1 kcal/mol, ΔE = 1 ± 1 kcal/mol

FC1([C:3]#C[O:2][CH3:1])CC1 → FC1([C:3](=C=[O:2])[CH3:1])CC1 ([1,3] shift of a group): broken C1–O2; formed C1–C3; activation energy 64 ± 1 kcal/mol, ΔE = -43 ± 1 kcal/mol

COC#C[C:1]1([F:2])C[CH2:3]1 → COC#C[C:1]1=[CH:3]C1.[FH:2] (loss of hydrogen fluoride): broken C1–F2, C3–H4; formed F2–H4; activation energy 73 ± 1 kcal/mol, ΔE = 33 ± 1 kcal/mol

CO[C:1]#C[C:2]1(F)[CH2:3][CH2:4]1 → CO[CH:1]=C=[C:2](F)[CH:4]=[CH2:3] (rearrangement): broken C2–C3, C4–H5; formed C1–H5; activation energy 75 ± 1 kcal/mol, ΔE = -19 ± 1 kcal/mol


CCOC(C)[C:1]1(OC)[CH2:2][CH2:3]1 → CCO[C@H](C)[C@H:1](OC)[CH:2]=[CH2:3] (rearrangement): broken C1–C3, C2–H4; formed C1–H4; activation energy 71 ± 2 kcal/mol, ΔE = -5 ± 1 kcal/mol

CCOC(C)[C:1]1(OC)[CH2:2][CH2:3]1 → CCOC(C)/[C:1](OC)=[CH:3]\[CH3:2] (rearrangement): broken C1–C2, C3–H4; formed C2–H4; activation energy 75 ± 2 kcal/mol, ΔE = -8 ± 1 kcal/mol

CCO[CH:1](C)[C:2]1([O:3]C)CC1 → CCO[C:1](C)=[C:2]1CC1.C[OH:3] (loss of methanol): broken C1–H4, C2–O3; formed O3–H4; activation energy 81 ± 1 kcal/mol, ΔE = 22 ± 1 kcal/mol

CCO[CH:1]([CH3:2])[C:3]1(OC)CC1 → CCO[CH:1]=[CH2:2].CO[CH:3]1CC1 (fragmentation): broken C1–C3, C2–H4; formed C3–H4; activation energy 110 ± 1 kcal/mol, ΔE = 24 ± 1 kcal/mol


CCO[C:1](C)([Cl:2])[CH2:3]F → CCO/[C:1](C)=[CH:3]/F.[ClH:2] (loss of hydrogen chloride): broken C1–Cl2, C3–H4; formed Cl2–H4; activation energy 41 ± 1 kcal/mol, ΔE = 22 ± 1 kcal/mol

C[CH2:1][O:2][C:3](C)(CF)[Cl:4] → C[C:3](CF)=[O:2].C[CH2:1][Cl:4] (fragmentation): broken C1–O2, C3–Cl4; formed C1–Cl4; activation energy 68 ± 1 kcal/mol, ΔE = 7 ± 1 kcal/mol

CC[O:1][C:2](Cl)(CF)[CH3:3] → CC[OH:1].FC[C:2](Cl)=[CH2:3] (loss of ethanol): broken O1–C2, C3–H4; formed O1–H4; activation energy 78 ± 1 kcal/mol, ΔE = 24 ± 1 kcal/mol

CC[O:1][C:2](C)(Cl)[CH2:3][F:4] → CC[O:1][CH2:3][C:2](C)(Cl)[F:4] (rearrangement): broken O1–C2, C3–F4; formed O1–C3, C2–F4; activation energy 81 ± 1 kcal/mol, ΔE = 2 ± 1 kcal/mol

CC[O:1][C:2](C)(Cl)[CH2:3]F → C/[C:2](Cl)=[CH:3]\F.CC[OH:1] (loss of ethanol): broken O1–C2, C3–H4; formed O1–H4; activation energy 81 ± 1 kcal/mol, ΔE = 23 ± 1 kcal/mol


CCC(C)C(=[C:1]=O)[N:2]([SiH3])[CH2:3][CH3:4] → CCC(C)/C([CH:1]=O)=[N:2]/[SiH3].[CH2:3]=[CH2:4] (loss of ethylene): broken N2–C3, C4–H5; formed C1–H5; activation energy 58 ± 1 kcal/mol, ΔE = 16 ± 1 kcal/mol

CCC(C)[C:1](=C=[O:2])N(CC)[SiH3:3] → CC[C@@H](C)[C@@H:1]1[C][O:2][SiH2:3]N1CC (rearrangement): broken Si3–H4; formed C1–H4, O2–Si3; activation energy 60 ± 1 kcal/mol, ΔE = 5 ± 1 kcal/mol

CCC(C)C(=[C:1]=O)[N:2]([SiH3])[CH2:3][CH3:4] → CCC(C)/C([CH:1]=O)=[N:2]\[SiH3].[CH2:3]=[CH2:4] (loss of ethylene): broken N2–C3, C4–H5; formed C1–H5; activation energy 60 ± 1 kcal/mol, ΔE = 16 ± 1 kcal/mol

CCC(C(=C=O)N(CC)[SiH3:2])[CH3:1] → CCC1C(=C=O)N(CC)[SiH2:2][CH2:1]1.[H:3][H:4] (loss of hydrogen): broken C1–H3, Si2–H4; formed C1–Si2, H3–H4; activation energy 76 ± 1 kcal/mol, ΔE = 14 ± 1 kcal/mol


C[NH:2]C(S)C(=S)N=[CH2:1] → C[NH+:2]1C(S)C([S-])=N[CH2:1]1 (ring closure (ring of 5)): formed C1–N2; activation energy 19 ± 1 kcal/mol, ΔE = 4 ± 1 kcal/mol

C=NC(=S)C([SH:1])[NH:2]C → C=NC(=S)C([S-:1])[NH2+:2]C ([1,3] hydrogen shift): broken S1–H3; formed N2–H3; activation energy 25 ± 1 kcal/mol, ΔE = 10 ± 1 kcal/mol

C=N[C:1](C(NC)[SH:3])=[S:2] → C=N[C@:1]1([SH:2])[C@@H](NC)[S:3]1 (rearrangement): broken S3–H4; formed C1–S3, S2–H4; activation energy 37 ± 1 kcal/mol, ΔE = 2 ± 1 kcal/mol

CN[CH:3]([C:2](=S)N=[CH2:1])[SH:4] → CN[CH:3]=[S:4].S=[C:2]=N[CH3:1] (fragmentation): broken C2–C3, S4–H5; formed C1–H5; activation energy 43 ± 1 kcal/mol, ΔE = -11 ± 1 kcal/mol


CC/[CH:1]=[N:2]/C=N.C[c:3]1nc(F)sc1[NH2:4] → CC[C@@H:1]([NH:2]C=N)[C@@:3]1(C)N=C(F)SC1=[NH:4] (addition): broken N4–H5; formed C1–C3, N2–H5; activation energy 25 ± 1 kcal/mol, ΔE = -24 ± 1 kcal/mol

C[CH2:1]/C=[N:2]/C=N.C[c:3]1nc(F)s[c:4]1N → C/[CH:1]=C\[N:2](C=N)[C@:4]1(N)SC(F)=N[C@H:3]1C (addition): broken C1–H5; formed N2–C4, H5–C3; activation energy 38 ± 1 kcal/mol, ΔE = -4 ± 1 kcal/mol

C[CH2:1]/C=N/C=N.Cc1n[c:2](F)s[c:3]1N → CC1=N[C@H:2](F)S[C@@:3]1(N)[C@H:1](C)/C=N/C=N (addition): broken C1–H4; formed C1–C3, H4–C2; activation energy 47 ± 1 kcal/mol, ΔE = -11 ± 1 kcal/mol

CC/[CH:1]=N/C=N.Cc1n[c:2](F)s[c:3]1N → CC/[C:1](=N/C=N)[C@:3]1(N)S[C@@H:2](F)N=C1C (addition): broken C1–H4; formed C1–C3, H4–C2; activation energy 53 ± 1 kcal/mol, ΔE = -8 ± 1 kcal/mol


CC(C)[C@@H](N(C)C)[O:3][C@@H:1](C)[SiH3:2] → CC(C)C(N(C)C)[O:3][SiH2:2][CH2:1]C (rearrangement): broken C1–O3, Si2–H4; formed C1–H4, Si2–O3; activation energy 61 ± 1 kcal/mol, ΔE = -45 ± 1 kcal/mol


CC(CS)C(=O)C[O:1][O:2][NH2:3] → CC(CS)C(=O)C[O:1][NH2+:3][O-:2] ([1,2] shift of a group): broken O1–O2; formed O1–N3; activation energy 18 ± 2 kcal/mol, ΔE = -17 ± 1 kcal/mol

CC(C[SH:1])[C:2](COON)=[O:3] → C[C@@H]1C[S:1][C@:2]1(COON)[OH:3] (rearrangement): broken S1–H4; formed S1–C2, O3–H4; activation energy 49 ± 1 kcal/mol, ΔE = 6 ± 1 kcal/mol